[R]C=CC=C with hydrogen chloride (addition): computed barriers for 6 substituents R (gas phase, electronic energies; relative to separate molecules; lowest routes found; machine-learned potential, ±0.03 eV)

R = 4-aminophenyl: C=C/C=C/c1ccc(N)cc1.Cl → CC(Cl)/C=C/c1ccc(N)cc1

| R | barrier (eV) | reaction energy (eV) |
|---|---|---|
| 4-pyridyl | 1.53 | -0.69 |
| cyclopropyl | 1.40 | -0.69 |
| dimethylphosphino | 1.55 | -0.72 |
| allyl | 1.44 | -0.73 |
| 4-aminophenyl | 1.22 | -0.71 |
| dihydroxyboryl | 1.58 | -0.72 |